Calculated reactions, lowest barriers found (electronic energies, gas phase; products apart; closed-shell steps only)

reactant: CC(=O)OCC(C)P
product: C=C(C)P.CC(=O)O
barrier: 53.1 ± 0.6 kcal/mol
reaction energy: 13.9 ± 0.6 kcal/mol

reactant: CC(=O)OCC(C)P
product: C=CC.CC(=O)OP
barrier: 70.9 ± 0.6 kcal/mol
reaction energy: 14.1 ± 0.6 kcal/mol

reactant: CC(=O)OCC(C)P
product: C[C@@H]1OC[C@H](C)PO1
barrier: 71.3 ± 0.6 kcal/mol
reaction energy: 1.8 ± 0.6 kcal/mol

reactant: CC(=O)OCC(C)P
product: C[C@@H]1OC[C@@H](C)PO1
barrier: 71.6 ± 0.6 kcal/mol
reaction energy: -2.5 ± 0.6 kcal/mol

reactant: CC(=O)OCC(C)P
product: C=C=O.CC(P)CO
barrier: 77.0 ± 0.6 kcal/mol
reaction energy: 41.4 ± 0.6 kcal/mol

reactant: CC(=O)OCC(C)P
product: C.CC(=O)OCC=P
barrier: 92.3 ± 2.1 kcal/mol
reaction energy: 22.0 ± 0.6 kcal/mol

---

reactant: C=NC1=NOCCC1Cl
product: C=NC(=N)C(Cl)CC=O
barrier: 57.3 ± 2.1 kcal/mol
reaction energy: -27.9 ± 0.6 kcal/mol

reactant: C=NC1=NOCCC1Cl
product: C=NC1=NOCC=C1.Cl
barrier: 59.3 ± 0.6 kcal/mol
reaction energy: 18.0 ± 0.6 kcal/mol

reactant: C=NC1=NOCCC1Cl
product: C=C.C=N/C(=C\Cl)N=O
barrier: 67.2 ± 0.7 kcal/mol
reaction energy: 56.8 ± 0.7 kcal/mol

reactant: C=NC1=NOCCC1Cl
product: CN=C=NOC/C=C/Cl
barrier: 81.3 ± 0.7 kcal/mol
reaction energy: 29.4 ± 0.7 kcal/mol

reactant: C=NC1=NOCCC1Cl
product: C=C[C@@H](Cl)[C@H](N=C)N=O
barrier: 88.7 ± 0.7 kcal/mol
reaction energy: 30.8 ± 0.7 kcal/mol

---

reactant: C/C(=C/O)C(=O)C(C)C
product: C/C(C=O)=C(/O)C(C)C
barrier: 4.0 ± 0.4 kcal/mol
reaction energy: 1.1 ± 0.4 kcal/mol

reactant: C/C(=C/O)C(=O)C(C)C
product: CC(C)=C(O)/C(C)=C\O
barrier: 71.6 ± 0.4 kcal/mol
reaction energy: 17.6 ± 0.4 kcal/mol

reactant: C/C(=C/O)C(=O)C(C)C
product: C[C@@H]1C[C@@](C)(CO)C1=O
barrier: 83.1 ± 2.0 kcal/mol
reaction energy: 15.3 ± 0.4 kcal/mol